[1,3] hydrogen shift, calculated barrier and reaction energy (gas phase, no zero-point energy; closed-shell steps only; ±0.6 kcal/mol)

(barrier, reaction energy; kcal/mol)
C=CCCBr → C/C=C/CBr: 81.7, -2.4
C=CCC(=O)C(C)(C)Cl → C=C/C=C(\O)C(C)(C)Cl: 68.8, 4.3
COC(C)([SiH3])C(C)=O → C=C(O)C(C)([SiH3])OC: 71.2, 13.2
[BH3-]OC(=[NH2+])CC(F)(F)F → [BH3-][OH+]C(=N)CC(F)(F)F: 53.7, 24.7
CN(NS)C(C)(F)CN → C[NH+](N[S-])C(C)(F)CN: 31.7, 18.9
CC(=S)C(C)(N)N(C)C → C=C(S)C(C)(N)N(C)C: 61.1, 3.1